Calculated reactions and barriers (gas phase, electronic energies)

C[C@@H]1C[C@:3]2(OC1=O)C(S[CH3:1])=[N:2]2>>CC1C/[C:3](=C(/[S+]=[CH2:1])[NH-:2])OC1=O
broken C1-H4, N2-C3; formed N2-H4
Ea = 225 ± 3 kJ/mol; ΔE = 132 ± 9 kJ/mol

CSC1=[N:1][C@:2]12C[C@@H](C)[C:3](=O)[O:4]2>>CSC1=[N:1][C:3](=O)C(C)C[C:2]1=[O:4]
broken N1-C2, C3-O4; formed N1-C3
Ea = 238 ± 3 kJ/mol; ΔE = -99 ± 3 kJ/mol

CSC1=N[C@:1]12[CH2:2][C@@H](C)C(=O)[O:3]2>>CSC1=N[C:1]/1=[CH:2]/C(C)C(=O)[OH:3]
broken C1-O3, C2-H4; formed O3-H4
Ea = 253 ± 3 kJ/mol; ΔE = 83 ± 3 kJ/mol

CSC1=[N:1][C@@:2]12OC(=O)[C@H](C)[CH2:3]2>>CSC(=[NH:1])[C:2]1=[CH:3]C(C)C(=O)O1
broken N1-C2, C3-H4; formed N1-H4
Ea = 263 ± 9 kJ/mol; ΔE = -80 ± 3 kJ/mol

CSC1=N[C@:1]12[CH2:2][C@@H](C)C(=O)[O:3]2>>CSC1=N[C:1]/1=[CH:2]\C(C)C(=O)[OH:3]
broken C1-O3, C2-H4; formed O3-H4
Ea = 292 ± 3 kJ/mol; ΔE = 87 ± 3 kJ/mol